Calculated reactions, lowest barriers found (gas phase, electronic energies; reactants and products apart; closed-shell steps only; from a machine-learned potential)

{"reactant": "CC[C@H](NC)[C@H](C)S", "reactions_kcal_mol": [{"product": "CC=S.CCCNC", "reaction_energy": 24.2, "barrier": 72.0, "error": 0.6}, {"product": "CC/C=N/C.CCS", "reaction_energy": 16.4, "barrier": 99.4, "error": 0.6}]}

{"reactant": "CSN(C)C=O.SC1CC=CO1", "reactions_kcal_mol": [{"product": "CSN(C)[C@H](O)[C@@H]1C=C[C@H](S)O1", "reaction_energy": 1.3, "barrier": 51.0, "error": 0.8, "type": "addition"}]}

{"reactant": "CC1CC(=S)C1.[O-]C=C=C=C=[SH+]", "reactions_kcal_mol": [{"product": "C[C@@H]1C[C@@]2(C1)S[C@]2(S)C#CC=O", "reaction_energy": -59.1, "barrier": 0.3, "error": 0.8, "type": "[2+1] cycloaddition"}]}

{"reactant": "O=CC#CC1NOCS1", "reactions_kcal_mol": [{"product": "C=S.O=CC#C/C=[NH+]\\[O-]", "reaction_energy": 28.3, "barrier": 29.2, "error": 0.7, "type": "retro-[3+2] cycloaddition"}, {"product": "O=CC=C=CNOC=S", "reaction_energy": -3.4, "barrier": 50.0, "error": 0.7}, {"product": "O=C=C=C=CNOCS", "reaction_energy": 18.1, "barrier": 54.8, "error": 0.7}, {"product": "O=C=C=[C-]C1[NH2+]OCS1", "reaction_energy": 56.4, "barrier": 60.8, "error": 0.6, "type": "[1,5] hydrogen shift"}, {"product": "N=C(C#CC=O)SCO", "reaction_energy": -37.6, "barrier": 61.5, "error": 2.1}]}